Calculated reaction energies (electronic energies, gas phase; reactants and products apart; closed-shell steps only; machine-learned potential)

{
  "reactant": "C#[N+][O-].O=C1C=C(c2ccc(C(F)(F)F)cc2)C(=O)O1",
  "reactions_kcal_mol": [
    {
      "product": "O=C1C=C(C2=C[C@@H]3C=NO[C@]3(C(F)(F)F)C=C2)C(=O)O1",
      "reaction_energy": -13.2,
      "error": 1.4,
      "type": "cycloaddition"
    },
    {
      "product": "O=C1/C=C(/c2ccc(C(F)(F)F)cc2)C(=O)O/N=C\\O1",
      "reaction_energy": -8.9,
      "error": 1.4
    }
  ]
}

{
  "reactant": "CC(CCO)OCl",
  "reactions_kcal_mol": [
    {
      "product": "C=CCCO.OCl",
      "reaction_energy": 21.4,
      "error": 0.5
    },
    {
      "product": "COC(Cl)CCO",
      "reaction_energy": -33.1,
      "error": 0.5
    },
    {
      "product": "C=CC(C)OCl.O",
      "reaction_energy": 13.4,
      "error": 0.5,
      "type": "loss of water"
    },
    {
      "product": "C=O.CC(C)OCl",
      "reaction_energy": 18.8,
      "error": 0.5,
      "type": "loss of formaldehyde"
    }
  ]
}

{
  "reactant": "NN1OOSC(=S)C1=C=S",
  "reactions_kcal_mol": [
    {
      "product": "NN([O-])C(=C=S)C(=S)[S+]=O",
      "reaction_energy": -30.4,
      "error": 2.1,
      "type": "ring opening"
    }
  ]
}

{
  "reactant": "O/N=C\\CF",
  "reactions_kcal_mol": [
    {
      "product": "C=CN=O.F",
      "reaction_energy": 24.2,
      "error": 0.3,
      "type": "loss of hydrogen fluoride"
    },
    {
      "product": "[O-]/[NH+]=C\\CF",
      "reaction_energy": 10.5,
      "error": 0.3,
      "type": "[1,2] hydrogen shift"
    },
    {
      "product": "ON[C]CF",
      "reaction_energy": 34.7,
      "error": 0.4,
      "type": "[1,2] hydrogen shift"
    },
    {
      "product": "O=NCCF",
      "reaction_energy": 15.0,
      "error": 0.3,
      "type": "[1,3] hydrogen shift"
    },
    {
      "product": "C=C=NO.F",
      "reaction_energy": 25.5,
      "error": 0.4,
      "type": "loss of hydrogen fluoride"
    },
    {
      "product": "C#[N+][O-].CF",
      "reaction_energy": 33.6,
      "error": 0.3,
      "type": "loss of fluoromethane"
    }
  ]
}

{
  "reactant": "C[C@@H]1N[C@@H](C)[C@](C)(Br)[C@@H]1O",
  "reactions_kcal_mol": [
    {
      "product": "C[C@@H]1N[C@H](Br)C(C)(C)[C@@H]1O",
      "reaction_energy": -3.4,
      "error": 0.7
    },
    {
      "product": "C=C[C@](C)(Br)[C@H](O)[C@H](C)N",
      "reaction_energy": 13.1,
      "error": 0.7
    },
    {
      "product": "CCN[C@@H](C)[C@](C)(Br)C=O",
      "reaction_energy": 10.9,
      "error": 0.7
    },
    {
      "product": "C[C@H](Br)[C@H](C)N[C@@H](C)C=O",
      "reaction_energy": 9.3,
      "error": 0.7
    },
    {
      "product": "C[C@@H]1N[C@@](C)(O)C[C@@]1(C)Br",
      "reaction_energy": -6.8,
      "error": 0.7
    }
  ]
}

{
  "reactant": "C=C(C)C#CC(C)(N)CNC",
  "reactions_kcal_mol": [
    {
      "product": "C=C(C)/C=C1/NC1(C)CNC",
      "reaction_energy": 2.2,
      "error": 0.8
    }
  ]
}